Easiest reactions found, calculated (gas phase, no zero-point energy; relative to separate molecules; products apart, ions in contact; closed-shell steps only)

# CCCC(=C=NN)C(C)O
- CCC/C(=C/N=N)C(C)O: Ea = 2.69 ± 0.03 eV; ΔE = -0.39 ± 0.03 eV
- C=CC(=C=NN)CCC.O: Ea = 2.94 ± 0.03 eV; ΔE = 0.50 ± 0.03 eV
- CC=O.CCCC=C=NN: Ea = 3.05 ± 0.03 eV; ΔE = 0.68 ± 0.03 eV
- CCC/C(=[C-]/[NH+]=N)C(C)O: Ea = 3.19 ± 0.03 eV; ΔE = 1.37 ± 0.03 eV

# CP(C)C(CN)[N+]#N
- CP(C)C1C[NH2+]1.N#N: Ea = 0.34 ± 0.02 eV; ΔE = -1.39 ± 0.02 eV
- CP(C)C(C[NH3+])=[N+]=[N-]: Ea = 1.55 ± 0.03 eV; ΔE = 0.08 ± 0.02 eV

# BrCCC1=CC1.C=C=C(O)OC
- C=C(C(=O)OC)[C@H]1C[C@@H]1CCBr: Ea = 0.45 ± 0.04 eV; ΔE = -4.11 ± 0.04 eV
- C=C[C@](O)(OC)[C@H]1C/C1=C/CBr: Ea = 1.41 ± 0.04 eV; ΔE = -2.42 ± 0.04 eV

# CC(=C=C(CO)N=O)C=S
- C=O.CC(=C=C=NO)C=S: Ea = 1.96 ± 0.03 eV; ΔE = 1.01 ± 0.03 eV
- CC(=C=S)/C=C(/CO)N=O: Ea = 2.32 ± 0.03 eV; ΔE = -0.50 ± 0.03 eV
- C=C(C=S)C1=C(CO)N1O: Ea = 2.41 ± 0.03 eV; ΔE = 0.87 ± 0.03 eV
- C/C(C#CN=O)=C/SCO: Ea = 2.74 ± 0.03 eV; ΔE = 0.59 ± 0.03 eV

# C[C@](N)(O)[C@@H](N)S
- C[C@](N)(O)[C@@H]([NH3+])[S-]: Ea = 1.31 ± 0.02 eV; ΔE = 0.65 ± 0.02 eV
- CC(=O)C(N)S.N: Ea = 1.77 ± 0.02 eV; ΔE = 0.42 ± 0.02 eV
- CC(N)(O)C=N.S: Ea = 1.96 ± 0.02 eV; ΔE = 0.77 ± 0.02 eV
- C/C(N)=C(/N)S.O: Ea = 2.45 ± 0.02 eV; ΔE = 0.63 ± 0.02 eV
- CC(=N)C(N)S.O: Ea = 2.53 ± 0.02 eV; ΔE = 0.67 ± 0.02 eV
- CC([NH3+])(O)[C-](N)S: Ea = 2.77 ± 0.02 eV; ΔE = 2.43 ± 0.02 eV
- CC(N)(O)C(N)=S.[H][H]: Ea = 3.05 ± 0.02 eV; ΔE = 0.72 ± 0.02 eV

# CCONC#N.N#CC=C=CN
- CCON=C=NC(=N)C=C=CN: Ea = 1.28 ± 0.04 eV; ΔE = -0.15 ± 0.04 eV
- C#CC(N)/N=C(\C#N)NOCC: Ea = 1.93 ± 0.04 eV; ΔE = -0.25 ± 0.04 eV
- CCON=C=N.N#CC=C=CN: Ea = 2.27 ± 0.04 eV; ΔE = 0.26 ± 0.04 eV

# CC[C@H](CCS)[C@H]1CN1
- [CH2-]/[NH+]=C/C(CC)CCS: Ea = 2.14 ± 0.03 eV; ΔE = 1.03 ± 0.03 eV

# C/C=C(\[SiH3])S
- CCC([SiH3])=S: Ea = 2.51 ± 0.02 eV; ΔE = 0.01 ± 0.02 eV
- CC=C=S.[SiH4]: Ea = 3.63 ± 0.02 eV; ΔE = 1.33 ± 0.02 eV